Calculated relative energies of isomers, kcal/mol (gas phase, no zero-point energy; best shapes found; ±0.6 kcal/mol)

CS(=O)(=O)COC(=O)O < C=S(=O)(O)COC(=O)O < CS(=O)(O)=COC(=O)O < CS1(=O)(OC(=O)O)CO1 < C=S1(=O)COC(O)(O)O1 < CS1(=O)=COC(O)(O)O1
0.0, 46.7, 47.9, 56.9, 57.4, 67.0

---

C[C@]1(N)CC[C@@H](O)[C@@H]1O < CC[C@](C)(N)[C@@H](O)C=O < CCC(C)(N)/C(O)=C\O < CC[C@](C)(N)[C@H]1O[C@H]1O < C[CH-][C@](C)([NH3+])[C@@H](O)C=O
0.0, 2.5, 12.2, 14.3, 77.0